[1,2] hydrogen shift, calculated (gas phase, no zero-point energy; closed-shell steps only; ±0.6 kcal/mol)

barrier, reaction energy in kcal/mol
C1CC2NN=C12 → C1CC2N=[NH+][C-]12: 52, 13
CC1=NCON1 → CC1=NC[OH+][N-]1: 53, 36
OC#CN(C=S)CF → [O-]C=C=[N+](C=S)CF: 58, 8
CCC1=CSCO1 → CCC1[C]SCO1: 58, 40
CN1BC1C#N → C[N+]1=C(C#N)[BH2-]1: 60, 20
CCCC1=COC1 → CCCC1C=[O+][CH-]1: 64, 46
C=C1CCN2CC2(C)C1 → C=C1CC[NH+]2[CH-]C2(C)C1: 66, 48
CCC1=NN=CC1=O → CCC1=N[NH+]=C=C1[O-]: 72, 29
CC[C@H]1C[C@H]2C=NCN12 → CC[C@H]1C[C@H]2[C]NCN12: 75, 32
CSC1OBC(O)=NS1 → CSC1=[SH]#[N+]C(O)=[BH-]O1: 81, 51
CCCC(C)NNC → [CH2-][NH2+]NC(C)CCC: 83, 58
C[C@H]1OCBS[C@@]1(CCl)ON → C[C-]1[OH+]CBSC1(CCl)ON: 92, 79